Calculated reactions (electronic energies, gas phase; reactants and products apart; machine-learned potential)

reactant: C=C1/C(=[CH:2]\C)[NH:1]1.CC1[CH:3]=[C:4]1P
product: C=C1C([C@@H:2](C)[C@H:3]2[C@H](C)[C@@H:4]2P)=[N:1]1
bonds: broken N1–H5; formed C2–C3, H5–C4
reaction energy: -222 ± 3 kJ/mol
barrier: 55 ± 3 kJ/mol

---

reactant: C1CC1[CH:3]1[CH2:1][S+:2]1C[NH2:4]
product: C1CC1/[CH:3]=[CH:1]/[S:2]C[NH3+:4]
bonds: broken C1–H5, S2–C3; formed H5–N4
reaction energy: -25 ± 2 kJ/mol
barrier: 69 ± 2 kJ/mol

reactant: C1CC1C1[CH2:1][S+:2]1C[NH2:3]
product: C1CC1C1[CH2:1][NH2+:3]C[S:2]1
bonds: broken C1–S2; formed C1–N3
reaction energy: -74 ± 2 kJ/mol
barrier: 126 ± 2 kJ/mol

reactant: C1CC1[CH:3]1[CH2:1][S+:2]1C[NH2:4]
product: C1CC1[C:3](=[CH2:1])[S:2]C[NH3+:4]
bonds: broken C1–S2, C3–H5; formed H5–N4
reaction energy: -21 ± 2 kJ/mol
barrier: 170 ± 2 kJ/mol

reactant: NC[S+:2]1[CH2:1][CH:3]1[CH:4]1CC1
product: NC/[S+:2]=[CH:3]\[CH2:1][CH:4]1CC1
bonds: broken C1–S2, C3–C4; formed C1–C4
reaction energy: +16 ± 2 kJ/mol
barrier: 211 ± 2 kJ/mol

reactant: NC[S+:2]1[CH2:1][CH:3]1C1CC1
product: NC/[S+:2]=[C:3](\C1CC1)[CH3:1]
bonds: broken C1–S2, C3–H4; formed C1–H4
reaction energy: -30 ± 2 kJ/mol
barrier: 229 ± 2 kJ/mol

---

reactant: CCO[C:1]1([OH:2])[CH2:3]C(Cl)=C[N:4]1[F:5]
product: CCO[C:1](=[O:2])/[N:4]=C\C(Cl)=[CH2:3].[FH:5]
bonds: broken C1–C3, O2–H6, N4–F5; formed F5–H6
reaction energy: -172 ± 3 kJ/mol
barrier: 109 ± 3 kJ/mol

reactant: CCOC1(O)C[C:1](Cl)=[CH:2][N:3]1[F:4]
product: CCO[C@]1(O)C[C@:1]2(Cl)[C@H:2]([F:4])[N:3]12
bonds: broken N3–F4; formed C1–N3, C2–F4
reaction energy: -52 ± 3 kJ/mol
barrier: 147 ± 9 kJ/mol

reactant: CCOC1(O)[CH2:1]C(Cl)=C[N:2]1[F:3]
product: CCOC1(O)[CH:1]=C(Cl)C=[N:2]1.[FH:3]
bonds: broken C1–H4, N2–F3; formed F3–H4
reaction energy: -137 ± 3 kJ/mol
barrier: 152 ± 3 kJ/mol

reactant: CCO[C:1]1([OH:2])C[C:3](Cl)=C[N:4]1F
product: CCO[C:1](C[CH:3](Cl)/C=[N:4]/F)=[O:2]
bonds: broken C1–N4, O2–H5; formed C3–H5
reaction energy: -80 ± 3 kJ/mol
barrier: 155 ± 3 kJ/mol

reactant: CCO[C:1]1([OH:2])C[C:3](Cl)=C[N:4]1F
product: CCO[C:1](C[CH:3](Cl)/C=[N:4]\F)=[O:2]
bonds: broken C1–N4, O2–H5; formed C3–H5
reaction energy: -79 ± 3 kJ/mol
barrier: 207 ± 3 kJ/mol

---

reactant: C[C@H]1CC[C@H]1[C@@H:1]([OH:2])[Cl:3]
product: C[C@H]1CC[C@H]1[CH:1]=[O:2].[ClH:3]
bonds: broken C1–Cl3, O2–H4; formed Cl3–H4
reaction energy: +43 ± 2 kJ/mol
barrier: 128 ± 2 kJ/mol

reactant: C[C@H]1CC[C@H:1]1[C@@H:2](O)[Cl:3]
product: CC1CC/[C:1]1=[CH:2]/O.[ClH:3]
bonds: broken C1–H4, C2–Cl3; formed Cl3–H4
reaction energy: +87 ± 2 kJ/mol
barrier: 187 ± 2 kJ/mol

reactant: C[C@H:1]1CC[C@H:2]1[C@@H:3](O)[Cl:4]
product: C[C@H:1]1CC[C@@H:2]([Cl:4])[C@@H:3]1O
bonds: broken C1–C2, C3–Cl4; formed C1–C3, C2–Cl4
reaction energy: -85 ± 2 kJ/mol
barrier: 231 ± 2 kJ/mol

reactant: C[C@H]1C[CH2:1][C@H:2]1[C@H:3](Cl)[OH:4]
product: C[C@H]1C[CH2:1][C@H:3](Cl)[C@H:2]1[OH:4]
bonds: broken C1–C2, C3–O4; formed C1–C3, C2–O4
reaction energy: -79 ± 2 kJ/mol
barrier: 397 ± 2 kJ/mol